Calculated reactions, lowest barriers found (gas phase, no zero-point energy; products apart; closed-shell steps only)

Start: CC[C@]1(C)O[C@@H]1SC
  CCC(=O)C(C)SC   ΔE = -24 ± 1 kcal/mol   activation energy 53 ± 1 kcal/mol
  CCC(C)C(=O)SC   ΔE = -31 ± 1 kcal/mol   activation energy 57 ± 2 kcal/mol
  CCC(C)(O)[C]SC   ΔE = +31 ± 1 kcal/mol   activation energy 57 ± 1 kcal/mol
  C/C=C(\C)C(O)SC   ΔE = -9 ± 1 kcal/mol   activation energy 58 ± 1 kcal/mol
  C=C(CC)C(O)SC   ΔE = -8 ± 1 kcal/mol   activation energy 59 ± 1 kcal/mol
  CSC(O)C1(C)CC1   ΔE = -3 ± 1 kcal/mol   activation energy 61 ± 1 kcal/mol
  C/C=C(/C)C(O)SC   ΔE = -8 ± 1 kcal/mol   activation energy 63 ± 1 kcal/mol


Start: O=C(C=S)C(=O)CF
  O=C(CF)C12[CH-][S+]1O2   ΔE = +19 ± 1 kcal/mol   activation energy 45 ± 2 kcal/mol
  O=C1/C(=C/F)OC1S   ΔE = +13 ± 1 kcal/mol   activation energy 58 ± 1 kcal/mol
  O=C1CSC(F)C1=O   ΔE = -18 ± 1 kcal/mol   activation energy 64 ± 1 kcal/mol
  O=C(CF)C(O)=C=S   ΔE = +1 ± 1 kcal/mol   activation energy 70 ± 2 kcal/mol  ([1,3] hydrogen shift)
  O=C(C=S)/C(O)=C\F   ΔE = +4 ± 1 kcal/mol   activation energy 71 ± 1 kcal/mol  ([1,3] hydrogen shift)


Start: C=C1CO[C@]1(C)[C@@H](CC)ON
  C=C(CO)C(=C)C(CC)ON   ΔE = -6 ± 1 kcal/mol   activation energy 63 ± 1 kcal/mol
  C=C=C.CCC(ON)C(C)=O   ΔE = +13 ± 1 kcal/mol   activation energy 79 ± 1 kcal/mol  (retro-[2+2] cycloaddition)


Start: C[C@]12C[C@H]1NS[C@]2(Cl)Br
  C/C(C/C=[NH+]\[S-])=C(\Cl)Br   ΔE = -49 ± 1 kcal/mol   activation energy 10 ± 1 kcal/mol
  C=C1NS[C@](Cl)(Br)[C@H]1C   ΔE = -65 ± 1 kcal/mol   activation energy 11 ± 1 kcal/mol
  C[C@@]1(CC=N)S[C@]1(Cl)Br   ΔE = -61 ± 1 kcal/mol   activation energy 18 ± 2 kcal/mol
  C/C(CC=N)=C(/Br)SCl   ΔE = -61 ± 1 kcal/mol   activation energy 28 ± 1 kcal/mol


Start: C[C@H]1SS[C@@H]1S
  CC1C(S)S1=S   ΔE = +14 ± 1 kcal/mol   activation energy 40 ± 2 kcal/mol  ([1,2] shift of a group)
  CC(C=S)SS   ΔE = +2 ± 1 kcal/mol   activation energy 41 ± 1 kcal/mol
  CC(S)C1SS1   ΔE = 0 ± 1 kcal/mol   activation energy 51 ± 1 kcal/mol
  CC=S.S=CS   ΔE = +25 ± 1 kcal/mol   activation energy 65 ± 2 kcal/mol  (retro-[2+2] cycloaddition)
  CCSSC=S   ΔE = -2 ± 1 kcal/mol   activation energy 76 ± 1 kcal/mol


Start: CC[C@]1(N)N[C@@H](C)CC[C@H]1P
  CCC(=N)[C@H](P)CC[C@H](C)N   ΔE = +12 ± 1 kcal/mol   activation energy 67 ± 1 kcal/mol


Start: COC(SC)/C(C)=C/N(C)S
  C=O.CS/C=C(\C)CN(C)S   ΔE = +9 ± 1 kcal/mol   activation energy 46 ± 1 kcal/mol  (loss of formaldehyde)


Start: C[C@]1(Br)O[C@H](S)CS1
  Br.C=C1OC(S)CS1   ΔE = +20 ± 1 kcal/mol   activation energy 26 ± 1 kcal/mol  (loss of hydrogen bromide)
  CC(=O)SCC(S)Br   ΔE = -7 ± 1 kcal/mol   activation energy 39 ± 1 kcal/mol
  CC(O)(Br)SCC=S   ΔE = +12 ± 1 kcal/mol   activation energy 44 ± 1 kcal/mol
  CC(=S)OC(S)CBr   ΔE = +6 ± 1 kcal/mol   activation energy 64 ± 1 kcal/mol
  CC1(Br)OC=CS1.S   ΔE = +19 ± 1 kcal/mol   activation energy 66 ± 1 kcal/mol  (loss of hydrogen sulfide)
  C=C(Br)OC(S)CS   ΔE = +24 ± 1 kcal/mol   activation energy 71 ± 1 kcal/mol